Loss of methylamine, calculated reaction energy and barrier (gas phase, no zero-point energy; products apart; closed-shell steps only; ±2 kJ/mol)

(reaction energy, barrier; kJ/mol)
CN[C@@H](O)[C@](C)(N)O → CC(N)(O)C=O.CN: 76, 145
CNC(O)(NC)C(=S)OC → CN.CNC(=O)C(=S)OC: -15, 172
NCOC(N)CO → CN.NC(=O)CO: -29, 275
CNC(C)(CBr)OC → CN.CO/C(C)=C\Br: 102, 283
CNCCC(C)Cl → C=CC(C)Cl.CN: 82, 294
C[Si@@H](O)O[C@](C)(O)CN → CC(=O)O[SiH](C)O.CN: 13, 352